Calculated barriers (gas phase, electronic energies; machine-learned potential, ±2 kJ/mol)

CC/N=N\C(C)=O
  C/C=N/N=C(/C)O   Ea = 130 kJ/mol  ([1,5] hydrogen shift)

* * *

CCN(C#N)C(N)=O
  CCN(C#N)C(=N)O   Ea = 210 kJ/mol  ([1,3] hydrogen shift)
  CCN=C=N.N=C=O   Ea = 231 kJ/mol  (loss of isocyanic acid)
  C=C.N#C/N=C(\N)O   Ea = 236 kJ/mol  (loss of ethylene)
  CCNC#N.N=C=O   Ea = 240 kJ/mol  (loss of isocyanic acid)
  C=C.N=C=NC(N)=O   Ea = 249 kJ/mol  (loss of ethylene)
  CC/N=C(\N)OC#N   Ea = 256 kJ/mol  ([1,3] shift of a group)
  C=C.N#C/N=C(/N)O   Ea = 264 kJ/mol  (loss of ethylene)